Calculated barriers (gas phase, electronic energies; relative to the pair in contact; machine-learned potential, ±2 kJ/mol)

reaction, barrier (kJ/mol)
C=CCC(=O)O.[Cl-] >> CC1CC(=O)O1.[Cl-]  223
C=CCC(=O)O.[Cl-] >> C=C/C=C(\[O-])O.Cl  292
C=CCC(=O)O.[Cl-] >> C=C/C=C(\[O-])Cl.O  316
C=CCC(=O)O.[Cl-] >> C=CCCl.O=[C-]O  362
CC#[O+].O=C(O)CCC(=O)O >> CC(=O)OC(=[OH+])CCC(=O)O  18